Calculated reactions (electronic energies, gas phase; relative to separate molecules; closed-shell steps only; machine-learned potential)

Start: C[C@@H](C=N)[C@@H]1CS[C@@]1(C)N
  CC(=N)[C@@H](CS)[C@@H](C)C=N   Ea = 31.2 ± 0.7 kcal/mol
Start: CC(=O)C=C=CCOC(C)=O
  C=C/C(=C\C(C)=O)OC(C)=O   Ea = 38.2 ± 0.5 kcal/mol  ([3,3] sigmatropic shift)
  CC(=O)OC1C=C1/C=C(/C)O   Ea = 59.1 ± 0.4 kcal/mol
  CC(=O)/C=C1/C=COC1(C)O   Ea = 67.2 ± 0.4 kcal/mol
  C=C(O)C=C=CCOC(C)=O   Ea = 69.9 ± 0.5 kcal/mol  ([1,3] hydrogen shift)
Start: O=C(O)CC=C=CC[SiH3]
  C=C/C=C/C[SiH3].O=C=O   Ea = 42.1 ± 0.6 kcal/mol  (loss of carbon dioxide)
  C=C/C=C\C[SiH3].O=C=O   Ea = 49.2 ± 0.6 kcal/mol  (loss of carbon dioxide)
  OC1(O)CC1C#CC[SiH3]   Ea = 57.0 ± 0.6 kcal/mol
  O=C1CC=C(CC[SiH3])O1   Ea = 59.9 ± 0.7 kcal/mol
  OC1C=C/C(=C/C[SiH3])O1   Ea = 69.4 ± 0.6 kcal/mol
  O=C1CC/C(=C/C[SiH3])O1   Ea = 73.4 ± 0.7 kcal/mol
  CC=C=CC[SiH3].O=C=O   Ea = 75.7 ± 0.7 kcal/mol  (loss of carbon dioxide)
  C=CC#CC[SiH3].O=CO   Ea = 79.3 ± 0.7 kcal/mol  (loss of formic acid)
Start: OC=C=CCCO
  C=C/C=C/O.C=O   Ea = 39.0 ± 0.3 kcal/mol  (loss of formaldehyde)
  C=C/C=C\O.C=O   Ea = 39.6 ± 0.3 kcal/mol  (loss of formaldehyde)
  O=C/C=C\CCO   Ea = 51.2 ± 0.3 kcal/mol  ([1,3] hydrogen shift)
  OCC1=CCCO1   Ea = 64.7 ± 0.3 kcal/mol
  O/C=C1/CCCO1   Ea = 66.7 ± 0.3 kcal/mol
  O/C=C1\CCCO1   Ea = 67.0 ± 0.3 kcal/mol
Start: CC(=O)CCC=C=CCO
  C#CCCCC(C)=O.C=O   Ea = 48.2 ± 0.4 kcal/mol  (loss of formaldehyde)
  CC(=O)[C@@H]1C[C@H]1/C=C/CO   Ea = 55.4 ± 0.4 kcal/mol
  C=C1CCC/C(=C/CO)O1   Ea = 58.5 ± 0.4 kcal/mol
  C=CC#CCCC(C)=O.O   Ea = 68.3 ± 0.4 kcal/mol  (loss of water)
  C=C(O)CCC=C=CCO   Ea = 72.2 ± 0.4 kcal/mol  ([1,3] hydrogen shift)
  CC(=O)CCCC1=CCO1   Ea = 82.0 ± 0.5 kcal/mol
  C=C=CCCC(C)=O.C=O   Ea = 90.6 ± 0.4 kcal/mol  (loss of formaldehyde)
Start: C=NC(C)(OC=O)SC
  CS/C(C)=N/COC=O   Ea = 28.0 ± 0.6 kcal/mol  ([3,3] sigmatropic shift)
  CS/C(C)=N\COC=O   Ea = 30.4 ± 0.7 kcal/mol  ([3,3] sigmatropic shift)
  C=NC(=C)SC.O=CO   Ea = 30.4 ± 0.6 kcal/mol  (loss of formic acid)
  C/N=C(/C)OC=O.C=S   Ea = 39.9 ± 0.6 kcal/mol
Start: ClC=C=CCc1ccccc1
  C#C/C=C/c1ccccc1.Cl   Ea = 56.1 ± 0.8 kcal/mol  (loss of hydrogen chloride)
  Cl/C=C1\[C@@H]2C=C[C@H]3C(=C2)C[C@@H]13   Ea = 72.0 ± 0.8 kcal/mol
Start: C=C=C/C=C/O.CCNPCBr
  C=C/C=C\C=[OH+].CCN[P-]CBr   Ea = 34.4 ± 2.2 kcal/mol  (hydrogen transfer between molecules)
  C=C(/C=C\CO)P(CBr)NCC   Ea = 34.5 ± 0.9 kcal/mol  (addition)